Isomers, calculated energies in kcal/mol (electronic energies, gas phase; best shapes found; from a machine-learned potential, ±0.6 kcal/mol)

CCCC(C=N)NC=S  0.0
CC/C=C(\CN)NC=S  5.3
CCC/C(CN)=N\C=S  11.4
CCCC1(NC=S)CN1  16.5
C=C(CCC)NSC=N  17.6
CCCC1(/N=C/S)CN1  24.9
[CH2-]/[NH+]=C(\CCC)NC=S  33.1

---

CCCNB(C)C  0.0
CC/C=[NH+]\[BH-](C)C  36.2
CCC1[BH-](C)[NH+]1C  41.4